[R]C1CO1 with chloride: computed barriers against R (electronic energies, gas phase; relative to the pair in contact; lowest routes found)

R = hydroxymethyl: OCC1CO1.[Cl-] → [O-]CC(Cl)CO

R,barrier / kJ/mol,reaction energy / kJ/mol
hydroxymethyl,69 ± 2,+21 ± 2
cyano,81 ± 2,+62 ± 2
2-hydroxyethyl,85 ± 2,+37 ± 2
2-thienyl,90 ± 3,+51 ± 3
4-cyanophenyl,92 ± 4,+73 ± 4
dimethylphosphino,92 ± 2,+64 ± 2
ethyl,96 ± 2,+72 ± 2
cyclobutyl,101 ± 2,+75 ± 2
vinyl,103 ± 2,+68 ± 2
mercapto,112 ± 2,+90 ± 1
methylsulfinyl,112 ± 2,+64 ± 2
fluoro,113 ± 1,+85 ± 2